Calculated barriers (gas phase, electronic energies; machine-learned potential, ±0.6 kcal/mol)

reactant: C#CC(/C=C/CC)=N\C
product: C=C=C(/C=C/CC)N=C
barrier: 41.6 kcal/mol

reactant: C#CC(/C=C/CC)=N\C
product: C#C[C-](/C=C/CC)[NH+]=C
barrier: 68.2 kcal/mol

reactant: C#CC(/C=C/CC)=N\C
product: CC/C=C/C1=C=CCN1
barrier: 92.8 kcal/mol